Computed reactions and barriers (gas phase, electronic energies; relative to separate molecules; closed-shell steps only; machine-learned potential, ±3 kJ/mol)

COC(=O)O[CH2:1]SC.[CH:2]#[N:3]>>COC(=O)O[CH:1](SC)[CH:2]=[NH:3]
broken C1-H4; formed C1-C2, H4-N3
barrier 378 kJ/mol; energy change -33 kJ/mol

---

COC(=O)OC[C:1]#C[CH3:2].[CH:3]#[N:4]>>COC(=O)OC[C:1](=C=[CH2:2])[N:4]=[CH2:3]
broken C2-H5; formed C1-N4, H5-C3
barrier 186 kJ/mol; energy change -6 kJ/mol